Isomers, calculated energies in eV (electronic energies, gas phase; best shapes found; ±0.03 eV)

N=C1CCCSCO1  0.00
C=CCC(=N)OCS  0.65
C=C/C=C(/N)OCS  1.09

CCP1COC(C)(C=O)C1  0.00
CCP1[C@@H](CO)[C@]1(C)C=O  0.38
C=C(PCC)C(C)(O)C=O  0.58
CCP/C(CO)=C(\C)C=O  0.61
CCP[C@H]1CO[C@@]2(C)O[C@@H]12  0.79
CCP[C@H]1CO[C@]1(C)C=O  1.04
CCP[C@@H](C=O)[C@]1(C)CO1  1.10